Isomers, calculated energies in eV (gas phase, no zero-point energy; best shapes found; ±0.03 eV)

isomer,energy
CN[C@@H](C)[C@@H](C)C(N)=O,0.00
CNC(C)/C(C)=C(\N)O,1.07
CNC(C)/C(C)=C(\[NH3+])[O-],1.77

isomer,energy
CS/C(=C\C=O)N=O,0.00
CS[C@@]1(N=O)[C@@H]2O[C@@H]21,2.49
C[N+](=O)[C@]1([S-])[C@@H]2O[C@@H]21,3.06